Loss of ethylene: 10 computed examples (gas phase, electronic energies; products apart; closed-shell steps only; ±2 kJ/mol)

barrier, reaction energy in kJ/mol
CCC/N=C(/C)C=S | C=C.C=NC(C)C=S | 247 | 127
CCC/C(Cl)=C\F | C=C.C=C(Cl)CF | 252 | 111
CCOC(=O)C(=O)Br | C=C.O=C(O)C(=O)Br | 215 | 80
C=CC(N)(S)CO | C=C.NC(=S)CO | 292 | 25
CCCOCC1(F)CC1 | C=C.COCC1(F)CC1 | 377 | 121
CCN(C#CS)CC | C=C.CCNC#CS | 329 | 94
C=C=C(CC)CF | C=C.CC#CCF | 244 | 115
CCOC1(CC)CN1C | C=C.CCC1(O)CN1C | 298 | 71
C=NC(=C)N(O)CC | C=C.C=N/C(C)=N/O | 225 | 35
C=C1[C@@H](C)OO[C@]1([SiH3])CC | C=C.CC1=C([SiH3])OOC1C | 232 | 95